Isomers by computed energy, kcal/mol (gas phase, no zero-point energy; best shapes found; machine-learned potential)

isomer,energy
OC1=[NH+]CC1,0
O=C1CC[NH2+]1,6 ± 1
OC1=CC[NH2+]1,19 ± 1

isomer,energy
CC/C=C/NBC#N,0
CCC1=CNBC1=N,11 ± 1
CCC1C=NBC1=N,35 ± 1
C/C=C1/C=[NH+][BH-]=C1N,42 ± 2
CC/C(C=N)=C1/BN1,53 ± 1
CCc1c[nH]bc1N,68 ± 2
CCC1=C([NH-])B=[NH+]C1,76 ± 2